Calculated relative energies of isomers, kJ/mol (gas phase, no zero-point energy; best shapes found; from a machine-learned potential, ±2 kJ/mol)

isomer,energy
O=CNNCO,0
O/C=N/NCO,39
O/C=[NH+]\[N-]CO,122

isomer,energy
CC1=NN(C)C=CC1,0
C=C1CC=CN(C)N1,76
CC1C=C[CH-][N+](C)=N1,79
C=C1CCC2N(C)N12,98
CC1=CC=C[NH+](C)[N-]1,121

isomer,energy
CC(/C=C/ON)[SiH2]O,0
C=C[C@@H]([SiH3])[C@H](O)ON,141
C[C@H]1[SiH2][C@H]1[C@H](O)ON,179

isomer,energy
CSCC(=O)CCN,0
CSC/C(O)=C/CN,31
CSCC1(O)CCN1,63